Easiest reactions found, calculated (gas phase, no zero-point energy; products apart; closed-shell steps only; ±2 kJ/mol)

reactant: C#CNC(C)=C=O
product: C#C/N=C/C.[C-]#[O+]
barrier: 263 kJ/mol
reaction energy: -55 kJ/mol

* * *

reactant: C=COC(O)NO
product: CC=O.O=CNO
barrier: 127 kJ/mol
reaction energy: -31 kJ/mol

reactant: C=COC(O)NO
product: CC=O.O/C=N/O
barrier: 138 kJ/mol
reaction energy: -10 kJ/mol

reactant: C=COC(O)NO
product: CC=O.O/C=N\O
barrier: 148 kJ/mol
reaction energy: -27 kJ/mol

reactant: C=COC(O)NO
product: C=CO.O/C=N\O
barrier: 210 kJ/mol
reaction energy: 12 kJ/mol

reactant: C=COC(O)NO
product: C=CO.O/C=N/O
barrier: 235 kJ/mol
reaction energy: 29 kJ/mol

reactant: C=COC(O)NO
product: C[C@H]1ON[C@@H](O)O1
barrier: 237 kJ/mol
reaction energy: -72 kJ/mol